Computed activation energies (gas phase, electronic energies; closed-shell steps only; from a machine-learned potential)

product, barrier (kJ/mol)

**CS(=O)(=O)CC(Cl)C#N**
CS(=O)(O)=CC(Cl)C#N	251 ± 3
CS(=O)(=O)/C=C/C#N.Cl	267 ± 3
C=S(=O)(O)CC(Cl)C#N	274 ± 3
C=S1(=O)CC(Cl)C(=N)O1	358 ± 3

**OC(Cl)CBr**
Cl.O=CCBr	159 ± 1
Cl.O/C=C\Br	196 ± 1
Cl.O/C=C/Br	216 ± 1
Br.CC(=O)Cl	260 ± 2
OCC(Cl)Br	287 ± 2
Br.C=C(O)Cl	288 ± 2
O[CH-]C[Br+]Cl	324 ± 9
Cl/C=C/Br.O	329 ± 1
Br.ClC1CO1	344 ± 2
CBr.O=CCl	394 ± 1